Calculated reaction energies (gas phase, no zero-point energy; relative to separate molecules; closed-shell steps only; ±3 kJ/mol)

product, reaction energy (kJ/mol)

**CO/C(N)=C/Br.O/C=C\C1NO1**
COC(=N)[C@@H](Br)[C@@H](O)C[C@H]1NO1	-128  (addition)
CO[C@@](N)(CBr)[C@@H](O)/C=C1\NO1	-36  (addition)
**CC[C@@]1(C)O[C@H](C)SC1=O**
C=COC(C)(CC)C(=O)S	101
CCC(C)(C=O)OC(C)=S	74
C=C(CC)C(=O)SC(C)O	57
C=CSC(=O)C(C)(O)CC	64